Partners for COc1ccc(C2=CCC2)cc1: lowest computed barriers found (gas phase, electronic energies; relative to separate molecules; closed-shell steps only; ±1 kcal/mol)

| partner | products | barrier (kcal/mol) | reaction energy (kcal/mol) |
|---|---|---|---|
| formonitrile oxide | COc1ccc([C@@]23CC[C@@H]2C=NO3)cc1 | 12.1 | -48.0 |
| phosphaethene | COC1=C[C@@H]2CP[C@@H]3CCC3=C2C=C1 | 15.5 | -20.6 |
| hydrogen bromide | COc1ccc(C2(Br)CCC2)cc1 | 17.8 | -20.9 |
| hydrogen chloride | COc1ccc(C2(Cl)CCC2)cc1 | 24.8 | -18.4 |
| hydroxylamine | COc1ccc(C2(ON)CCC2)cc1 | 44.4 | -17.9 |